Calculated reactions, lowest barriers found (gas phase, no zero-point energy; products apart; closed-shell steps only)

reaction, barrier, reaction energy (eV)
C#CN(C=C)/C(=C/Cl)OC>>C#CC(Cl)/C(=N/C=C)OC,2.25 ± 0.03,-0.52 ± 0.03
C#CN(C=C)/C(=C/Cl)OC>>C#CN(C=C)C(=O)C(C)Cl,2.53 ± 0.09,-1.62 ± 0.03
C#CN(C=C)/C(=C/Cl)OC>>C=C=NC=C.COC#CCl,3.25 ± 0.03,1.61 ± 0.03
C#CN(C=C)/C(=C/Cl)OC>>C=CN=C=CC.O=C=CCl,3.34 ± 0.09,-0.20 ± 0.03
C#CN(C=C)/C(=C/Cl)OC>>C#C/N=C\C.COC#CCl,3.51 ± 0.03,1.98 ± 0.03
C[C@@H](/C=C/CO)[C@H](C)ON>>C[C@H]1[C@@H](CCO)NO[C@H]1C,2.35 ± 0.03,-0.69 ± 0.03
C[C@@H](/C=C/CO)[C@H](C)ON>>C=C=C[C@H](C)[C@H](C)ON.O,3.58 ± 0.03,0.97 ± 0.03